[R]C=O with ethanol (addition): calculated barriers for 17 substituents R (electronic energies, gas phase; relative to separate molecules; lowest routes found)

R = 2-hydroxyethyl: CCO.O=CCCO → CCOC(O)CCO

| R | barrier (kcal/mol) | reaction energy (kcal/mol) |
|---|---|---|
| fluoromethyl | 28.1 ± 0.5 | -16.1 ± 0.5 |
| chloromethyl | 28.7 ± 0.5 | -17.5 ± 0.5 |
| propargyl | 28.9 ± 0.3 | -16.7 ± 0.3 |
| carbamoyl | 28.9 ± 0.6 | -17.2 ± 0.6 |
| formyl | 29.2 ± 0.3 | -18.4 ± 0.3 |
| tert-butyl | 30.2 ± 0.4 | -14.1 ± 0.4 |
| acetyl | 30.3 ± 0.3 | -18.3 ± 0.3 |
| isopropyl | 30.5 ± 0.3 | -14.4 ± 0.3 |
| oxiranyl | 30.9 ± 0.3 | -13.7 ± 0.3 |
| silyl | 31.1 ± 0.4 | -16.4 ± 0.4 |
| ethynyl | 32.2 ± 0.3 | -13.8 ± 0.3 |
| 4-cyanophenyl | 32.8 ± 0.9 | -12.4 ± 0.9 |
| propynyl | 32.9 ± 0.3 | -12.5 ± 0.3 |
| phenyl | 34.5 ± 0.5 | -10.6 ± 0.4 |
| 4-methoxyphenyl | 34.5 ± 0.5 | -8.4 ± 0.5 |
| 2-hydroxyethyl | 34.6 ± 0.4 | -12.6 ± 0.3 |
| methylthio | 37.5 ± 0.5 | -4.0 ± 0.5 |